Calculated reaction energies (gas phase, electronic energies; products apart; machine-learned potential, ±2 kJ/mol)

From COC1(F)CP(N)O1

| product | reaction energy (kJ/mol) |
|---|---|
| C=C(F)OC.NP=O | 65 |
| COP(N)CC(=O)F | -54 |
| COC(O)(F)CP=N | 86 |
| COC(C)(F)OP=N | 22 |

From C=CC(=C)C(=O)C#N

| product | reaction energy (kJ/mol) |
|---|---|
| N#CC(=O)C1=CCC1 | 30 |
| C=C=CCN=C=C=O | 259 |